Computed reactions and barriers (electronic energies, gas phase; products apart; closed-shell steps only; from a machine-learned potential, ±0.5 kcal/mol)

C=N[C:1]#C[CH:2](C)[OH:3] → C=N[C:1](=C=[CH:2]C)[OH:3] ([1,3] shift of a group): broken C2-O3; formed C1-O3; barrier 58.8 kcal/mol; ΔE = -6.9 kcal/mol

C[CH:2](O)C#CN=[CH2:1] → C[C:2](O)=C=C=N[CH3:1] ([1,5] hydrogen shift): broken C2-H3; formed C1-H3; barrier 68.0 kcal/mol; ΔE = -8.8 kcal/mol

C=NC#C[CH:1]([CH3:2])[OH:3] → C=NC#C[CH:1]=[CH2:2].[OH2:3] (loss of water): broken C1-O3, C2-H4; formed O3-H4; barrier 70.3 kcal/mol; ΔE = 11.3 kcal/mol

C=NC#[C:1][CH:2](C)[OH:3] → C=NC#[CH:1].C[CH:2]=[O:3] (loss of acetaldehyde): broken C1-C2, O3-H4; formed C1-H4; barrier 75.8 kcal/mol; ΔE = 15.3 kcal/mol

OC([C:2]#CN=[CH2:1])[CH3:3] → OC1[C:2](=C=N[CH3:1])[CH2:3]1 (rearrangement): broken C3-H4; formed C1-H4, C2-C3; barrier 78.1 kcal/mol; ΔE = 8.7 kcal/mol

CC([C:2]#CN=[CH2:1])[OH:3] → CC1[C:2](=C=N[CH3:1])[O:3]1 (rearrangement): broken O3-H4; formed C1-H4, C2-O3; barrier 81.6 kcal/mol; ΔE = 16.4 kcal/mol